Easiest reactions found, calculated (gas phase, no zero-point energy; reactants and products apart)

Start: CC1=C2[C@@H]1[C@@H]2O.C[C@H]1C(=N)[C@@H]1S
  CC1=C[C@H](O)[C@H]1S[C@H]1C(=N)[C@@H]1C   Ea = -16 ± 4 kJ/mol; energy change -296 ± 4 kJ/mol
Start: CC#C/C(CC)=N\CCl
  C=NC(=C=C(C)Cl)CC   Ea = 158 ± 3 kJ/mol; energy change 21 ± 3 kJ/mol  ([1,5] shift of a group)
Start: C=CCNCl.NC(F)CS
  C[C@@H](CNCl)SC[C@@H](N)F   Ea = 206 ± 3 kJ/mol; energy change -86 ± 3 kJ/mol  (addition)
  C[C@@H](CNCl)SC[C@H](N)F   Ea = 223 ± 9 kJ/mol; energy change -88 ± 3 kJ/mol  (addition)
  C[C@@H](CNCl)N[C@@H](F)CS   Ea = 242 ± 3 kJ/mol; energy change -83 ± 3 kJ/mol  (addition)
Start: CONC(N)=C=C(C)F
  C/C(F)=C\C(=N)N.C=O   Ea = 116 ± 3 kJ/mol; energy change -204 ± 3 kJ/mol  (loss of formaldehyde)
  CO/N=C(N)/C=C(\C)F   Ea = 138 ± 3 kJ/mol; energy change -144 ± 3 kJ/mol  ([1,3] hydrogen shift)
  CONC(=N)/C=C(\C)F   Ea = 193 ± 3 kJ/mol; energy change -103 ± 3 kJ/mol  ([1,3] hydrogen shift)
  COC1(N)N/C1=C(/C)F   Ea = 211 ± 9 kJ/mol; energy change -109 ± 3 kJ/mol